Easiest reactions found, calculated (gas phase, no zero-point energy; products apart; closed-shell steps only; from a machine-learned potential)

# CC(C)(CN)C(C)(F)CO
  C/C(=C\O)C(C)(C)CN.F   ΔE = 13.3 ± 0.7 kcal/mol; activation energy 59.1 ± 0.7 kcal/mol  (loss of hydrogen fluoride)
  C=N.CC(C)C(C)(F)CO   ΔE = 22.1 ± 0.7 kcal/mol; activation energy 104.3 ± 0.7 kcal/mol

# C=CC(OC(=O)CC1CC1)C1CC1
  O=C(CC1CC1)OC/C=C/C1CC1   ΔE = -0.6 ± 0.5 kcal/mol; activation energy 43.6 ± 0.5 kcal/mol  ([3,3] sigmatropic shift)
  O=C(CCC(=O)C1CC1)CC1CC1   ΔE = -9.1 ± 0.5 kcal/mol; activation energy 75.0 ± 0.5 kcal/mol

# C=CC(NC(C)=O)OC(=O)CCOC
  COCCC(=O)OC/C=C/NC(C)=O   ΔE = -2.6 ± 1.0 kcal/mol; activation energy 38.0 ± 1.0 kcal/mol  ([3,3] sigmatropic shift)
  COCCC(=O)O/C=C/COC(C)=N   ΔE = 19.0 ± 1.0 kcal/mol; activation energy 56.2 ± 1.0 kcal/mol  ([3,3] sigmatropic shift)
  C.C=CC(N=C=O)OC(=O)CCOC   ΔE = 15.8 ± 1.0 kcal/mol; activation energy 89.3 ± 1.0 kcal/mol  (loss of methane)

# C[C@@]1(O)NOC[C@H]1N
  CC1=NOCC1N.O   ΔE = 2.3 ± 0.6 kcal/mol; activation energy 53.5 ± 0.6 kcal/mol  (loss of water)

# C=CC(COC)OC(C)=O
  COC/C=C/COC(C)=O   ΔE = 0.9 ± 0.4 kcal/mol; activation energy 45.5 ± 0.4 kcal/mol  ([3,3] sigmatropic shift)
  C=C/C=C/OC.CC(=O)O   ΔE = 6.7 ± 0.4 kcal/mol; activation energy 57.0 ± 0.4 kcal/mol  (loss of acetic acid)
  C=C1O[C@@H](C)[C@@H](COC)O1   ΔE = 11.8 ± 0.4 kcal/mol; activation energy 63.9 ± 0.5 kcal/mol
  C=CC(COC)OC(=C)O   ΔE = 29.3 ± 0.4 kcal/mol; activation energy 74.1 ± 0.4 kcal/mol  ([1,3] hydrogen shift)
  C=C=O.C=CC(O)COC   ΔE = 37.9 ± 0.4 kcal/mol; activation energy 76.8 ± 0.4 kcal/mol  (loss of ketene)

# C=C(/C=C/C(C)C)C1CC1
  CC(C)/C=C/C1=CCCC1   ΔE = -24.2 ± 0.4 kcal/mol; activation energy 57.1 ± 2.0 kcal/mol  ([1,3] shift of a group)

# O/C=C1\CC=CC1Cl
  Cl.OC=C1C=CC=C1   ΔE = 7.6 ± 0.6 kcal/mol; activation energy 33.8 ± 0.6 kcal/mol  (loss of hydrogen chloride)
  O=C[C@@]12CC[C@@H]1[C@@H]2Cl   ΔE = 20.1 ± 0.6 kcal/mol; activation energy 67.7 ± 0.6 kcal/mol

# C/C(=C\C#N)CCS
  C=C(C)CC#N.C=S   ΔE = 30.5 ± 0.6 kcal/mol; activation energy 44.1 ± 0.6 kcal/mol
  CC1(CC#N)CCS1   ΔE = -0.2 ± 0.6 kcal/mol; activation energy 58.0 ± 2.1 kcal/mol
  C=C(C=C=N)CCS   ΔE = 26.8 ± 0.6 kcal/mol; activation energy 66.0 ± 0.6 kcal/mol  ([1,5] hydrogen shift)
  C=S.CC(C)=CC#N   ΔE = 25.7 ± 0.6 kcal/mol; activation energy 83.6 ± 0.6 kcal/mol
  C/C(C=C=N)=C/CS   ΔE = 25.4 ± 0.6 kcal/mol; activation energy 97.1 ± 0.6 kcal/mol  ([1,5] hydrogen shift)